Ring opening: 7 computed examples (gas phase, electronic energies; closed-shell steps only)

barrier, reaction energy in kcal/mol
C[C@H]1[C@@H](C#N)[C@@H]2O[C@H]12 → C[C@@H]1[CH-][O+]=C[C@@H]1C#N: 48.8 ± 2.1, 20.6 ± 0.6
OC1CC(CCl)=N1 → C=C(CCl)/N=C/O: 24.3 ± 0.5, -14.2 ± 0.5
NN1C=CC1O → N/N=C/C=C/O: 13.8 ± 0.4, -23.8 ± 0.4
CC12OCCN1/C2=C\N → CC1=C(C=[NH2+])[N-]CCO1: 20.5 ± 2.1, -2.0 ± 2.1
CC1=CC(CO)O1 → CC(=O)/C=C\CO: 28.7 ± 0.3, -22.9 ± 0.3
ON[C@H]1C=N[C@H]1Br → ON/C=C/N=C\Br: 31.6 ± 0.5, -13.3 ± 0.5
C=C1O[C@H]2[C@H](CF)[C@H]2S1 → C=C=[O+][C@@H]1[C@H]([S-])[C@H]1CF: 87.4 ± 2.1, 81.9 ± 2.1